Calculated reactions and barriers (gas phase, no zero-point energy; relative to separate molecules; products apart, ions in contact; closed-shell steps only; ±0.8 kcal/mol)

reactant: C[C:2](C(F)(F)F)=[CH2:1].C[N:3](C)[CH3:4]
product: C[C:2](C(F)(F)F)([CH2:1][N:3](C)C)[CH3:4]
bonds: broken N3–C4; formed C1–N3, C2–C4
reaction energy: -25.2 kcal/mol
barrier: 69.8 kcal/mol

reactant: C=C(C)[C:1](F)(F)[F:2].C[N:3](C)C
product: C=C(C)[C:1](F)(F)[N+:3](C)(C)C.[F-:2]
bonds: broken C1–F2; formed C1–N3
reaction energy: 35.6 kcal/mol
barrier: 71.2 kcal/mol

reactant: C[C:2](C(F)(F)F)=[CH2:1].C[N:3](C)[CH3:4]
product: C[C:2](C(F)(F)F)([CH2:1][CH3:4])[N:3](C)C
bonds: broken N3–C4; formed C1–C4, C2–N3
reaction energy: -22.0 kcal/mol
barrier: 82.8 kcal/mol

reactant: CN(C)[CH3:3].C[C:2](C(F)(F)F)=[CH2:1]
product: CN(C)[CH2:3][CH2:1][CH:2](C)C(F)(F)F
bonds: broken C3–H4; formed C1–C3, C2–H4
reaction energy: -26.6 kcal/mol
barrier: 88.5 kcal/mol

---

reactant: O=C1CN[C:3]1=[S:4].OCC(=[CH2:1])[PH2:2]
product: O=C1CN[C:3]1([CH2:1]C(CO)=[PH:2])[SH:4]
bonds: broken P2–H5; formed C1–C3, H5–S4
reaction energy: -10.3 kcal/mol
barrier: 21.3 kcal/mol

reactant: O=C1C[NH:3]C1=[S:4].OC[C:2](P)=[CH2:1]
product: O=C1C[N:3]=C1[S:4][C:2](P)(CO)[CH3:1]
bonds: broken N3–H5; formed C1–H5, C2–S4
reaction energy: -14.2 kcal/mol
barrier: 24.3 kcal/mol

reactant: C=C(P)CO.O=C1C[NH:1]C1=[S:2]
product: C=C(P)CO.O=C1C[N:1]=C1[SH:2]
bonds: broken N1–H3; formed S2–H3
reaction energy: 8.5 kcal/mol
barrier: 45.8 kcal/mol

---

reactant: C[C:2](c1ccco1)=[CH2:1].[N+](=[NH:3])=[N-:4]
product: C[C:2]1(c2ccco2)[CH2:1][NH:3]N=[N:4]1
bonds: formed C1–N3, C2–N4
reaction energy: -21.0 kcal/mol
barrier: 22.0 kcal/mol

reactant: C=C(C)c1c[cH:1][cH:2]o1.[N+](=[NH:3])=[N-:4]
product: C=C(C)C1=C[C@H:1]2[C@@H:2](O1)[NH:3]N=[N:4]2
bonds: formed C1–N4, C2–N3
reaction energy: -13.0 kcal/mol
barrier: 26.6 kcal/mol

reactant: C=C(C)[c:1]1occ[cH:2]1.[N+](=[NH:3])=[N-:4]
product: C=C(C)[C@:1]12OC=C[C@H:2]1[NH:3]N=[N:4]2
bonds: formed C1–N4, C2–N3
reaction energy: -6.4 kcal/mol
barrier: 30.2 kcal/mol